Calculated start, saddle point and product (electronic energies, gas phase; machine-learned potential, ±3 kJ/mol)

C[C@]1(P)C(=N)C[C@@]1(O)Cl → CC1(P)C(=N)CC1=O.Cl (loss of hydrogen chloride)

Reactant (Å):
C -1.40 -0.48 1.01
C -0.16 0.16 0.42
P 0.58 1.53 1.45
C -0.25 0.71 -1.00
N -1.17 1.37 -1.54
C 1.09 0.09 -1.40
C 0.94 -0.79 -0.14
O 0.39 -2.03 -0.40
Cl 2.44 -0.99 0.83
H -1.18 -0.92 1.98
H -1.79 -1.26 0.35
H -2.17 0.28 1.13
H -0.65 2.19 1.63
H 0.52 0.84 2.69
H -0.95 1.57 -2.52
H 1.91 0.81 -1.32
H 1.13 -0.44 -2.35
H 1.04 -2.56 -0.88

Transition state (Å), 141 kJ/mol above it:
C -1.71 -0.42 0.82
C -0.40 0.12 0.28
P 0.54 1.31 1.47
C -0.29 0.80 -1.08
N -1.09 1.62 -1.62
C 0.99 0.03 -1.43
C 0.65 -0.79 -0.20
O 0.77 -2.02 0.10
Cl 3.16 -0.86 0.56
H -1.56 -0.92 1.77
H -2.15 -1.13 0.12
H -2.41 0.40 0.96
H -0.68 1.85 1.93
H 0.64 0.36 2.52
H -0.76 1.89 -2.55
H 1.92 0.58 -1.36
H 0.96 -0.56 -2.35
H 1.76 -2.19 -0.01

Product (Å), at 4 kJ/mol:
C -1.81 -0.53 0.66
C -0.50 0.20 0.45
P -0.03 1.42 1.80
C -0.26 0.89 -0.89
N -1.02 1.68 -1.51
C 1.08 0.19 -1.12
C 0.74 -0.63 0.13
O 1.22 -1.61 0.64
Cl 3.67 -2.28 -1.22
H -1.79 -1.10 1.59
H -2.00 -1.22 -0.16
H -2.63 0.18 0.70
H -1.28 2.07 1.81
H -0.35 0.56 2.88
H -0.61 1.96 -2.41
H 1.96 0.83 -0.99
H 1.19 -0.38 -2.04
H 2.72 -2.15 -0.34

Bond lengths, start to saddle to product (Å; atoms in order): C7–Cl9 1.80, 2.63, 3.62; O8–H18 0.96, 1.02, 1.87; Cl9–H18 2.71, 2.01, 1.29


C[SiH](N)/N=C/S → C[SiH](N)NC=S ([1,3] hydrogen shift)

Reactant (Å):
C -1.20 1.41 0.74
Si -0.62 0.04 -0.36
N -1.69 -1.28 -0.22
N 1.01 -0.34 0.13
C 1.99 -0.26 -0.66
S 3.65 -0.63 -0.23
H -0.54 2.27 0.68
H -1.22 1.08 1.78
H -2.21 1.73 0.47
H -0.60 0.42 -1.80
H -1.97 -1.61 0.69
H -1.65 -2.05 -0.87
H 1.92 0.03 -1.72
H 3.36 -0.94 1.04

Transition state (Å), 111 kJ/mol above it:
C -1.07 1.33 0.90
Si -0.58 0.04 -0.33
N -1.57 -1.33 -0.10
N 1.13 -0.28 -0.10
C 2.09 -0.21 -0.97
S 3.59 -0.61 -0.27
H -0.45 2.22 0.79
H -0.93 0.96 1.91
H -2.11 1.62 0.78
H -0.72 0.47 -1.74
H -1.82 -1.62 0.83
H -1.53 -2.11 -0.72
H 1.95 0.06 -2.02
H 2.26 -0.65 0.70

Product (Å), at -52 kJ/mol:
C -1.05 1.31 0.92
Si -0.48 0.03 -0.30
N -1.48 -1.33 -0.11
N 1.22 -0.30 -0.03
C 2.21 -0.26 -0.95
S 3.79 -0.60 -0.69
H -0.45 2.21 0.84
H -0.96 0.93 1.94
H -2.09 1.57 0.75
H -0.47 0.49 -1.70
H -2.04 -1.47 0.71
H -1.39 -2.17 -0.66
H 1.86 0.04 -1.94
H 1.56 -0.59 0.88

Bond lengths, start to saddle to product (Å; atoms in order): S6–H14 1.34, 1.65, 2.72; N4–H14 2.59, 1.43, 1.01


C=N/N=C1\C=NC(N)=CC1 → C=N/N=C1/C=CC(N)=NC1 ([1,5] hydrogen shift)

Reactant (Å):
C -1.40 -3.20 -1.71
N -1.21 -2.41 -0.74
N -1.18 -1.07 -1.17
C -0.65 -0.27 -0.31
C -0.05 -0.68 0.97
N 0.79 0.05 1.61
C 1.18 1.29 1.07
N 2.30 1.79 1.72
C 0.54 1.88 0.05
C -0.61 1.20 -0.63
H -1.51 -2.83 -2.73
H -1.45 -4.26 -1.50
H -0.33 -1.64 1.38
H 2.36 1.50 2.68
H 2.45 2.78 1.60
H 0.82 2.87 -0.27
H -1.56 1.63 -0.30
H -0.58 1.32 -1.71

Transition state (Å), 187 kJ/mol above it:
C -1.15 -3.26 -1.83
N -0.93 -2.43 -0.90
N -0.85 -1.11 -1.40
C -0.54 -0.28 -0.48
C -0.41 -0.41 0.98
N 0.60 0.21 1.62
C 1.15 1.27 1.04
N 2.30 1.79 1.63
C 0.50 1.89 -0.03
C -0.55 1.18 -0.63
H -1.25 -2.95 -2.87
H -1.23 -4.31 -1.56
H -0.88 -1.24 1.50
H 2.41 1.51 2.59
H 2.47 2.76 1.46
H 0.68 2.93 -0.27
H -1.31 0.80 0.62
H -1.12 1.63 -1.44

Product (Å), at -43 kJ/mol:
C -2.19 -2.86 -1.54
N -1.72 -2.04 -0.68
N -1.24 -0.87 -1.29
C -0.42 -0.22 -0.53
C 0.04 -0.68 0.84
N 0.84 0.24 1.62
C 1.24 1.33 1.08
N 2.09 2.16 1.79
C 0.90 1.77 -0.28
C 0.10 1.03 -1.04
H -2.18 -2.63 -2.61
H -2.59 -3.79 -1.18
H 0.60 -1.61 0.72
H 2.15 1.93 2.77
H 2.00 3.15 1.60
H 1.32 2.71 -0.64
H -0.84 -0.96 1.42
H -0.19 1.31 -2.04

Bond lengths, start to saddle to product (Å; atoms in order): C10–H17 1.10, 1.51, 3.30; C5–H17 3.04, 1.55, 1.09